Calculated relative energies of isomers, kcal/mol (electronic energies, gas phase; best shapes found; machine-learned potential, ±0.6 kcal/mol)

CC(CS)C(=O)CC=O < C[C@@H](CS)C(=O)[C@@H]1CO1 < CC(CS)/C(O)=C1/CO1
0, 19, 43

C=C(Cl)CCC(=S)Cl < C=C1CCC1(Cl)SCl ≈ ClSCC1=C(Cl)CC1
0, 12, 12